Computed activation energies (gas phase, electronic energies; relative to separate molecules; machine-learned potential, ±0.9 kcal/mol)

Reactions of C=CC(=C)OC.C[Si](C)(Cl)CCF

| product | barrier (kcal/mol) |
|---|---|
| CO/C(C)=C/CC[Si](C)(Cl)CCF | 54.0 |
| C=C(OC)[C@@H](C)[C@@H](CF)[Si](C)(C)Cl | 86.6 |

---

Reactions of C=COC.C[Si](C)(Cl)CC(=O)O

| product | barrier (kcal/mol) |
|---|---|
| COC(C)OC(=O)C[Si](C)(C)Cl | 34.1 |
| COC(C)O/C(O)=C/[Si](C)(C)Cl | 39.5 |
| COCCC(C(=O)O)[Si](C)(C)Cl | 85.4 |
| COCCC[Si](C)(Cl)CC(=O)O | 96.0 |
| C=CO[Si](C)(C)Cl.CCC(=O)O | 96.1 |